Calculated reactions, lowest barriers found (gas phase, no zero-point energy; reactants and products apart; closed-shell steps only)

From C=C(O)C(C)(C)C(=O)OC
→ C=C=O.COC(O)=C(C)C: Ea = 47.3 ± 0.4 kcal/mol; ΔE = 44.9 ± 0.4 kcal/mol  (loss of ketene)
→ C=C1OC(O)(OC)C1(C)C: Ea = 49.8 ± 0.4 kcal/mol; ΔE = 23.4 ± 0.4 kcal/mol
→ COC(=O)C(C)(C)C(C)=O: Ea = 60.0 ± 0.4 kcal/mol; ΔE = -10.5 ± 0.4 kcal/mol  ([1,3] hydrogen shift)
→ C#CC(C)(C)C(=O)OC.O: Ea = 85.8 ± 0.4 kcal/mol; ΔE = 32.3 ± 0.4 kcal/mol  (loss of water)
→ C=C=O.COC(=O)C(C)C: Ea = 96.8 ± 0.4 kcal/mol; ΔE = 16.8 ± 0.4 kcal/mol  (loss of ketene)

* * *

From OC1(/C(C#CCl)=C/F)CCN1
→ NCCC(=O)/C(C#CCl)=C/F: Ea = 35.7 ± 0.8 kcal/mol; ΔE = -14.2 ± 0.8 kcal/mol

* * *

From NSC(=C=C=S)N=O
→ NSC1=NOSC#C1: Ea = 31.7 ± 2.1 kcal/mol; ΔE = 24.8 ± 2.1 kcal/mol  (ring closure (ring of 6))
→ O=NC1=C=C(S)NS1: Ea = 52.2 ± 2.1 kcal/mol; ΔE = 3.4 ± 2.1 kcal/mol

* * *

From OC1=CC2CO[C]N12
→ C=C/C=C(/O)N=C=O: Ea = 10.0 ± 0.6 kcal/mol; ΔE = -67.4 ± 0.6 kcal/mol
→ O=C=CC1COC=N1: Ea = 27.2 ± 0.6 kcal/mol; ΔE = -54.4 ± 0.6 kcal/mol
→ O=C1CC2CO[C]N12: Ea = 63.5 ± 0.6 kcal/mol; ΔE = -24.7 ± 0.6 kcal/mol  ([1,3] hydrogen shift)
→ OC1=[N+]2[C]OC[C-]2C1: Ea = 74.1 ± 0.6 kcal/mol; ΔE = 45.8 ± 2.1 kcal/mol  ([1,2] hydrogen shift)

* * *

From C=CC1(C=O)COCN=N1
→ C=C[C@@]12COC=NN1[C@@H]2O: Ea = 41.0 ± 0.7 kcal/mol; ΔE = 5.5 ± 0.7 kcal/mol
→ C=C/C(COC=O)=N/N=C: Ea = 55.0 ± 0.8 kcal/mol; ΔE = -15.2 ± 0.8 kcal/mol
→ C=C/C(C=O)=N/N=C.C=O: Ea = 65.5 ± 0.7 kcal/mol; ΔE = 17.7 ± 0.7 kcal/mol  (retro-[4+2] cycloaddition)
→ C#C.O/C=C1\COCN=N1: Ea = 69.1 ± 0.7 kcal/mol; ΔE = 41.2 ± 0.7 kcal/mol  (loss of acetylene)

* * *

From C[C@@H](/C=C\N)[C@H](O)C=N
→ C/C=C/CN.N=CC=O: Ea = 50.5 ± 0.6 kcal/mol; ΔE = 24.3 ± 0.6 kcal/mol
→ C/C=C/C=N.N=CCO: Ea = 66.5 ± 0.6 kcal/mol; ΔE = 21.5 ± 0.6 kcal/mol
→ CC(/C=C\N)/C(O)=C\N: Ea = 72.5 ± 0.6 kcal/mol; ΔE = 6.3 ± 0.6 kcal/mol  ([1,3] hydrogen shift)
→ C.N=C/C=C\C(O)C=N: Ea = 74.8 ± 0.6 kcal/mol; ΔE = 19.0 ± 0.6 kcal/mol  (loss of methane)
→ CC(/C=C\N)=C\C=N.O: Ea = 75.2 ± 0.6 kcal/mol; ΔE = 9.0 ± 0.6 kcal/mol  (loss of water)
→ C[C@H]1[C@H](CN)O[C@@H]1C=N: Ea = 75.9 ± 0.6 kcal/mol; ΔE = 12.5 ± 0.6 kcal/mol

* * *

From CC[C@@H]1CCN[C@@](C)(N)CO1
→ CCC1CCN=C(C)CO1.N: Ea = 60.1 ± 0.8 kcal/mol; ΔE = 13.0 ± 0.8 kcal/mol  (loss of ammonia)
→ CC[C@H](CC=N)OC[C@H](C)N: Ea = 81.9 ± 2.2 kcal/mol; ΔE = 12.4 ± 0.8 kcal/mol

* * *

From O=C=C1NCN1
→ [O-]C1=C=[NH+]CN1: Ea = 32.8 ± 0.4 kcal/mol; ΔE = -29.7 ± 0.4 kcal/mol  ([1,2] shift of a group)
→ C=[NH+]C([NH-])=C=O: Ea = 37.5 ± 0.5 kcal/mol; ΔE = 5.7 ± 2.0 kcal/mol  (ring opening)
→ N=C1NCC1=O: Ea = 38.1 ± 2.0 kcal/mol; ΔE = -42.3 ± 0.4 kcal/mol  ([1,3] shift of a group)

* * *

From C#CCC(N)Br.CNC1=CCN1
→ CNC1=NC[C@@H]1/C=C/C[C@@H](N)Br: Ea = 24.0 ± 0.9 kcal/mol; ΔE = -50.6 ± 0.8 kcal/mol  (addition)
→ C=C(C[C@@H](N)Br)[C@H]1CN=C1NC: Ea = 28.0 ± 0.8 kcal/mol; ΔE = -53.5 ± 0.8 kcal/mol  (addition)

* * *

From C[C@@]1(CN)O[C@]1(C)C1=NC1
→ CC(=O)C(C)(CN)C1=NC1: Ea = 56.8 ± 0.7 kcal/mol; ΔE = -22.2 ± 0.7 kcal/mol
→ C/C(=C\N)C(C)(O)C1=NC1: Ea = 60.7 ± 0.7 kcal/mol; ΔE = -12.6 ± 0.7 kcal/mol
→ C=C(C1=NC1)C(C)(O)CN: Ea = 62.0 ± 0.7 kcal/mol; ΔE = -15.7 ± 0.7 kcal/mol
→ C/N=C1/NC[C@]2(C)O[C@]12C: Ea = 67.7 ± 0.7 kcal/mol; ΔE = -37.5 ± 0.7 kcal/mol

* * *

From C=CC(F)(CN)ON
→ C/C=C(\F)CN.N=O: Ea = 49.0 ± 0.6 kcal/mol; ΔE = 30.2 ± 0.6 kcal/mol
→ C/C=C(\F)ON.C=N: Ea = 57.4 ± 0.6 kcal/mol; ΔE = 27.6 ± 0.6 kcal/mol
→ NC[C@@H]1O[C@@]1(F)CN: Ea = 60.7 ± 0.7 kcal/mol; ΔE = -25.2 ± 0.6 kcal/mol
→ C/C=C(/F)ON.C=N: Ea = 60.9 ± 0.6 kcal/mol; ΔE = 28.8 ± 0.6 kcal/mol
→ C=C=C(F)CN.NO: Ea = 87.1 ± 0.6 kcal/mol; ΔE = 39.8 ± 0.6 kcal/mol

* * *

From C[C@@H](O)[C@@](O)(C#N)NO
→ C#N.CC(O)C(=O)NO: Ea = 45.5 ± 0.6 kcal/mol; ΔE = 1.8 ± 0.6 kcal/mol  (loss of hydrogen cyanide)
→ CC=O.N=C=C(O)NO: Ea = 57.5 ± 0.7 kcal/mol; ΔE = 49.0 ± 0.6 kcal/mol  (loss of acetaldehyde)
→ CC(O)/C(C#N)=N\O.O: Ea = 66.1 ± 0.6 kcal/mol; ΔE = 3.8 ± 0.6 kcal/mol  (loss of water)
→ CC(O)C(=N)O.N#CO: Ea = 66.7 ± 0.7 kcal/mol; ΔE = -20.1 ± 0.6 kcal/mol
→ C=CO.N=C=C(O)NO: Ea = 70.8 ± 0.6 kcal/mol; ΔE = 58.2 ± 0.7 kcal/mol
→ CC(O)C(=O)C#N.NO: Ea = 80.6 ± 0.7 kcal/mol; ΔE = 15.9 ± 0.6 kcal/mol